CS(=O)(=O)CF with 11 partners: lowest computed barriers found (gas phase, no zero-point energy; relative to separate molecules; closed-shell steps only; from a machine-learned potential)

dimethylborane: CB(C)O[SH](C)(=O)CF, barrier 99 ± 3 kJ/mol, ΔE 28 ± 3 kJ/mol
ozone: CS(=O)(=O)C(F)OOO, barrier 125 ± 9 kJ/mol, ΔE -207 ± 3 kJ/mol
hydrogen fluoride: CS(=O)(O)(F)CF, barrier 132 ± 2 kJ/mol, ΔE 125 ± 2 kJ/mol
hydroxylamine: CS(=O)(O)(CF)ON, barrier 180 ± 2 kJ/mol, ΔE 138 ± 2 kJ/mol
hydrazoic acid: CS(=O)(O)(CF)N=[N+]=[N-], barrier 189 ± 3 kJ/mol, ΔE 156 ± 3 kJ/mol
imidazole: CS(=O)(O)(CF)n1ccnc1, barrier 198 ± 3 kJ/mol, ΔE 192 ± 3 kJ/mol
cyclopentadiene: CS(=O)(=O)[C@@H](F)[C@@H]1C=CCC1, barrier 200 ± 3 kJ/mol, ΔE -101 ± 3 kJ/mol
hydrazine: CS(=O)(O)(CF)NN, barrier 208 ± 2 kJ/mol, ΔE 174 ± 3 kJ/mol
ammonia: CS(N)(=O)(O)CF, barrier 224 ± 2 kJ/mol, ΔE 201 ± 2 kJ/mol
hydrogen cyanide: C=S(=O)(CF)OC=N, barrier 235 ± 3 kJ/mol, ΔE 170 ± 2 kJ/mol
N,N-dimethylvinylamine: C=S(=O)(CF)OCCN(C)C, barrier 300 ± 3 kJ/mol, ΔE 159 ± 3 kJ/mol